Calculated reaction path (gas phase, no zero-point energy; from a machine-learned potential, ±3 kJ/mol)

C=[O+]C.NC(=O)CCF → COCF.[NH2+]=C1CCO1

20
reactant, positions in Å
C 0.291 -1.770 0.474
C -0.773 -2.567 -0.264
O -1.614 -1.996 -0.935
N -0.708 -3.905 -0.128
C -0.044 -0.313 0.303
F 0.990 0.476 0.899
H 0.313 -2.039 1.529
H 1.273 -1.984 0.051
H -0.015 -4.351 0.441
H -1.388 -4.469 -0.605
H -0.090 -0.034 -0.746
H -0.966 -0.039 0.805
C 1.521 2.449 0.082
O 0.690 2.674 -0.815
C -0.600 3.304 -0.491
H 1.353 2.783 1.099
H 2.454 2.001 -0.230
H -0.665 4.171 -1.137
H -1.355 2.568 -0.743
H -0.613 3.568 0.561

20
transition state, 52 kJ/mol above the reactant
C 0.394 -1.670 0.370
C -0.631 -2.498 -0.345
O -1.459 -1.778 -0.926
N -0.643 -3.823 -0.345
C -0.217 -0.344 -0.004
F 0.896 0.708 0.911
H 0.412 -1.829 1.446
H 1.397 -1.790 -0.031
H 0.050 -4.359 0.143
H -1.370 -4.303 -0.849
H -0.017 0.090 -0.969
H -1.083 0.005 0.531
C 1.390 2.096 0.359
O 0.610 2.484 -0.619
C -0.624 3.142 -0.259
H 1.340 2.660 1.285
H 2.376 1.827 0.009
H -0.781 3.924 -0.992
H -1.436 2.422 -0.307
H -0.548 3.565 0.740

20
product, -48 kJ/mol relative to the reactant
C 0.220 -1.669 0.214
C -0.597 -2.535 -0.679
O -1.385 -1.632 -1.167
N -0.650 -3.791 -0.991
C -0.705 -0.570 -0.331
F 0.888 0.827 1.411
H 0.131 -1.886 1.274
H 1.265 -1.590 -0.070
H -0.012 -4.450 -0.576
H -1.336 -4.123 -1.655
H -0.266 0.176 -0.980
H -1.429 -0.159 0.359
C 1.496 1.944 0.802
O 0.739 2.364 -0.249
C -0.377 3.172 0.132
H 1.593 2.694 1.586
H 2.456 1.607 0.426
H -0.852 3.497 -0.786
H -1.083 2.603 0.736
H -0.037 4.043 0.694

Bond lengths, start to saddle to product (Å; atoms in order): C5–F6 1.43, 1.78, 2.74; O3–C5 2.61, 2.11, 1.51; F6–C13 2.20, 1.57, 1.41